[1,3] hydrogen shift, calculated (electronic energies, gas phase; closed-shell steps only; ±0.5 kcal/mol)

(barrier, reaction energy; kcal/mol)
[BH3-]C(C)C=[N+](C)C>>BC(C)CN(C)C  9  -6
C=CC(C)(C)C(N)S>>C=CC(C)(C)C([NH3+])[S-]  29  +19
CC(C)C(S)N/C=C/N>>CC(C)C([S-])[NH2+]/C=C/N  31  +21
C=C(C)C(=O)N[SiH3]>>C=C(C)/C(O)=N\[SiH3]  45  +14
C=C(O)O[C@@H](C)[C@@H](C)O>>CC(=O)O[C@@H](C)[C@@H](C)O  45  -28
OC1=CCCCCO1>>O=C1CCCCCO1  48  -21
NC(=O)COCCCl>>N=C(O)COCCCl  49  +13
O=c1[nH]c(F)no1>>Oc1nc(F)no1  56  +5
CS/C(N)=C(\C)CO>>C[SH+]/C([NH-])=C(\C)CO  63  +61
S[C@@]12C[C@@H](CO1)N=CN2>>[SH2+][C@@]12C[C@@H](CO1)N=C[N-]2  66  +64
CC(=O)CCOCCO>>C=C(O)CCOCCO  69  +11
CCOCC(C)=O>>CCO/C=C(\C)O  69  +11
CCON1C=NCC1=O>>CCOn1cncc1O  76  +10
COC(=O)COCC(=O)OC>>COC(=O)CO/C=C(/O)OC  77  +30